Lowest calculated barriers found (gas phase, no zero-point energy; products apart; from a machine-learned potential)

reaction, barrier, reaction energy (kJ/mol)
C=C=C=C(C)NO>>C=C=C/C(C)=[NH+]\[O-],81 ± 2,-60 ± 2
C=C=C=C(C)NO>>CC#C/C(C)=[NH+]\[O-],138 ± 2,-55 ± 2
C=C=C=C(C)NO>>CC#C/C(C)=N/O,184 ± 2,-98 ± 2
C=C=C=C(C)NO>>CC#C/C(C)=N\O,267 ± 2,-101 ± 2
C/N=C(C)/C(C)=C/P(C)CS>>C/N=C(\C)C(C)/C=P/C.C=S,172 ± 3,+145 ± 3
C/N=C(C)/C(C)=C/P(C)CS>>C/N=C(\C)C(C)/C=P\C.C=S,190 ± 3,+148 ± 3
C/N=C(C)/C(C)=C/P(C)CS>>C.C=C(/C=P\CS)/C(C)=N/C,343 ± 3,+112 ± 3
CC1(CC(Cl)(Cl)CP)CP[SiH2]1>>CC1(C/C(Cl)=C/P)CP[SiH2]1.Cl,213 ± 3,+50 ± 3
CC1(CC(Cl)(Cl)CP)CP[SiH2]1>>CC(CP=[SiH2])CC(Cl)(Cl)CP,316 ± 4,+54 ± 3
C=CC(C)(O)N=C=O>>C=CC(C)=O.N#CO,135 ± 2,+129 ± 2
C=CC(C)(O)N=C=O>>C/C(O)=C/COC#N,154 ± 2,+97 ± 2
C=CC(C)(O)N=C=O>>C=CC(=C)O.N#CO,210 ± 2,+170 ± 2
C=CC(C)(O)N=C=O>>C=C=C(C)O.N#CO,258 ± 2,+236 ± 2
C=CC(C)(O)N=C=O>>CC1=NC(=O)CC1O,261 ± 2,-27 ± 2
C=CC(C)(O)N=C=O>>C[C@@H]1O[C@]1(C)N=C=O,285 ± 2,+34 ± 2
C/N=C(\C)OOC#N>>CC(=O)N(C)N=C=O,39 ± 2,-330 ± 2
CC(=O)C(=O)Cl>>CC(=O)Cl.[C-]#[O+],140 ± 2,-11 ± 2
CC(=O)C(=O)Cl>>C=C(O)C(=O)Cl,301 ± 2,+17 ± 2